Computed reactions, easiest found (gas phase, no zero-point energy; products apart)

**CP1CC(C)(S)S1**
  C=C(C)S.CP=S   barrier 1.41 ± 0.09 eV   ΔE = +0.99 ± 0.02 eV  (retro-[2+2] cycloaddition)
  CC(=S)CP(C)S   barrier 1.75 ± 0.02 eV   ΔE = -0.05 ± 0.02 eV
  CC1=CP(C)S1.S   barrier 2.59 ± 0.09 eV   ΔE = +0.74 ± 0.02 eV  (loss of hydrogen sulfide)
  C=PC.CC(=S)S   barrier 2.76 ± 0.02 eV   ΔE = +1.62 ± 0.02 eV  (retro-[2+2] cycloaddition)
  CC(=S)SP(C)C   barrier 3.23 ± 0.02 eV   ΔE = -0.20 ± 0.02 eV